Calculated reactions (gas phase, no zero-point energy; from a machine-learned potential, ±0.03 eV)

reactant: N#CC(=O)[B:1]1[CH:2]2[NH:3][N:4]12
product: N#CC(=O)[B:1]=[N:4][CH:2]=[NH:3]
bonds: broken B1–C2, N3–N4
barrier: 0.53 eV